Computed reactions, easiest found (electronic energies, gas phase; products apart; from a machine-learned potential, ±0.5 kcal/mol)

CC(=N)[C@H](F)C[C@H](N)F
1. CC(=N)C(F)CC=N.F; Ea = 40 kcal/mol   ΔE = 17 kcal/mol  (loss of hydrogen fluoride)
2. CC(=N)C(F)/C=C/N.F; Ea = 48 kcal/mol   ΔE = 17 kcal/mol  (loss of hydrogen fluoride)
3. CC(=N)/C=C/C(N)F.F; Ea = 61 kcal/mol   ΔE = 12 kcal/mol  (loss of hydrogen fluoride)
4. C.N#C[C@H](F)C[C@H](N)F; Ea = 102 kcal/mol   ΔE = 12 kcal/mol  (loss of methane)
5. CC#N.NC(F)CCF; Ea = 104 kcal/mol   ΔE = 6 kcal/mol
6. CC(=N)C(C)F.N=CF; Ea = 110 kcal/mol   ΔE = 20 kcal/mol

OC1(Cl)BS1
1. O=C(Cl)BS; Ea = 8 kcal/mol   ΔE = -25 kcal/mol
2. OC(=S)BCl; Ea = 17 kcal/mol   ΔE = -24 kcal/mol
3. OC(Cl)B=S; Ea = 25 kcal/mol   ΔE = -21 kcal/mol
4. OBC(=S)Cl; Ea = 26 kcal/mol   ΔE = -33 kcal/mol

OCC/C=C(/O)CO
1. C=CC(O)CO.C=O; Ea = 52 kcal/mol   ΔE = 23 kcal/mol  (loss of formaldehyde)
2. OCCCC1(O)CO1; Ea = 65 kcal/mol   ΔE = 8 kcal/mol
3. OCC1(O)CCCO1; Ea = 67 kcal/mol   ΔE = -19 kcal/mol
4. OC[C@H](O)[C@@H]1CCO1; Ea = 80 kcal/mol   ΔE = 9 kcal/mol
5. C/C=C(/O)CO.C=O; Ea = 93 kcal/mol   ΔE = 20 kcal/mol  (loss of formaldehyde)

C[C@H]1C[C@H](N)OS1
1. CC(CC=N)SO; Ea = 52 kcal/mol   ΔE = 8 kcal/mol
2. CC(=S)CC(N)O; Ea = 77 kcal/mol   ΔE = -4 kcal/mol
3. CC(C)SOC=N; Ea = 99 kcal/mol   ΔE = 9 kcal/mol